Loss of dimethylamine: 9 computed examples (gas phase, no zero-point energy; products apart; closed-shell steps only; from a machine-learned potential, ±2 kJ/mol)

(reaction energy, barrier; kJ/mol)
- CN(C)C(O)CC(C)(C)C → CC(C)(C)CC=O.CNC: 57, 153
- COCC(O)N(C)C → CNC.COCC=O: 73, 154
- CN(C)C(O)Cc1cccs1 → CNC.O=CCc1cccs1: 66, 155
- CCC(O)N(C)C → CCC=O.CNC: 59, 156
- CN(C)C(O)CS(C)(=O)=O → CNC.CS(=O)(=O)CC=O: 78, 179
- COC#CCNN(C)C → CNC.COC#CC=N: -27, 240
- CC(O)N(C)C → C=CO.CNC: 100, 281
- CN(C)CCO → C=CO.CNC: 78, 297
- CCC(O)N(C)C → C/C=C/O.CNC: 96, 298